Calculated reactions, lowest barriers found (gas phase, electronic energies; relative to separate molecules; closed-shell steps only)

reaction, barrier, reaction energy (kJ/mol)
C#CCCCN.CC1(N=O)C=N1 >> C=C(CCCN)CC1(N=O)C=N1  341 ± 9  -145 ± 4